Loss of ethylene, calculated (gas phase, electronic energies; products apart; closed-shell steps only)

(barrier, reaction energy; kJ/mol)
- CCC(Cl)(Cl)C=S → C=C.SC=C(Cl)Cl: 221 ± 2, +120 ± 2
- CCO/C(=C/CNC)N=O → C=C.CNC/C=C(/O)N=O: 268 ± 9, +45 ± 9
- CC[C@@]1(C)C=C(O)[C@H](N=O)O1 → C=C.CC1=C[C@H](O)[C@H](N=O)O1: 284 ± 3, +125 ± 3
- C=C[Si](C)(O)C=N → C=C.C[Si](=O)C=N: 272 ± 2, +184 ± 2
- C/C=N\C(=O)OCC → C/C=N\C(=O)O.C=C: 216 ± 2, +76 ± 2
- CCC(C)(C)/N=C(/C)F → C=C.CC(C)=NC(C)F: 261 ± 3, +128 ± 3
- CCN1CCCC1O → C=C.OC1CCCN1: 305 ± 2, +94 ± 2
- CCOC(=O)C(C)(C)OC → C=C.COC(C)(C)C(=O)O: 224 ± 2, +77 ± 2
- CC/N=C/C(C)CC → C/C=C/NCC.C=C: 246 ± 2, +127 ± 2
- CC/N=C/C(C)CC → C=C.CCC(C)C=N: 299 ± 2, +99 ± 2